Isomers, calculated energies in kcal/mol (electronic energies, gas phase; best shapes found; machine-learned potential, ±0.7 kcal/mol)

| isomer | energy |
|---|---|
| CS/C(C)=N\O | 0.0 |
| CO/N=C(/C)S | 4.0 |
| C=C(NO)SC | 14.1 |

| isomer | energy |
|---|---|
| CC(=O)C/C=C\Cl | 0.0 |
| C=C(C)C(Cl)C=O | 6.2 |
| C=C(C)O/C=C\Cl | 20.4 |

| isomer | energy |
|---|---|
| C[C@@H]1[C@H](O)C(=O)CCN1C | 0.0 |
| C[C@@H]1[C@H](O)[C@]2(O)CCN1C2 | 7.5 |
| CCN(C)CCC(=O)C=O | 16.2 |
| C[C@@H]1[C@@H]2O[C@]2(O)CCN1C | 19.3 |
| CN1CC[C@]2(O)[C@@H](O)[C@]12C | 25.4 |

| isomer | energy |
|---|---|
| NC1=NO[C@@H]2CCC=C[C@@H]12 | 0.0 |
| N#C[C@@H]1C=CCC[C@H]1ON | 4.8 |
| N=C1NO[C@@H]2CCC=C[C@@H]12 | 7.5 |
| C=C/C=C/C(=N)NOC=C | 35.2 |